Computed reactant, transition state and product (gas phase, no zero-point energy; from a machine-learned potential, ±1.5 kJ/mol)

C[C@H](C=O)C[C@H](C)C=O → CC1=CO[C@@H](O)[C@@H](C)C1

21
reactant, positions in Å
C -1.2 -1.0 2.0
C -0.9 -0.7 0.6
C -0.9 -2.0 -0.2
O 0.1 -2.4 -0.8
C 0.4 0.1 0.5
C 0.7 0.7 -0.9
C 2.1 1.2 -1.0
C -0.3 1.8 -1.3
O -1.1 2.2 -0.5
H -1.4 -0.1 2.6
H -2.2 -1.6 2.1
H -0.4 -1.6 2.5
H -1.7 -0.1 0.2
H -1.8 -2.5 -0.2
H 0.4 0.9 1.2
H 1.2 -0.6 0.7
H 0.6 -0.1 -1.7
H 2.8 0.4 -0.9
H 2.3 1.7 -2.0
H 2.3 2.0 -0.3
H -0.2 2.2 -2.3

21
transition state, 156 kJ/mol above the reactant
C -1.2 -1.1 2.1
C -0.7 -0.7 0.7
C -1.3 -1.3 -0.5
O -0.9 -1.0 -1.6
C 0.7 -0.2 0.6
C 1.0 0.4 -0.8
C 1.9 1.6 -0.8
C -0.3 0.7 -1.5
O -1.1 1.3 -0.8
H -1.2 -0.2 2.7
H -2.2 -1.5 2.0
H -0.5 -1.8 2.5
H -1.2 0.5 0.2
H -2.2 -2.0 -0.3
H 0.8 0.6 1.3
H 1.4 -1.0 0.8
H 1.5 -0.4 -1.4
H 2.8 1.4 -0.2
H 2.2 2.0 -1.8
H 1.4 2.4 -0.2
H -0.3 0.9 -2.6

21
product, -10 kJ/mol relative to the reactant
C -0.9 -1.6 2.0
C -0.6 -0.9 0.7
C -1.4 -1.1 -0.3
O -1.2 -0.5 -1.6
C 0.6 -0.0 0.7
C 0.9 0.4 -0.7
C 1.9 1.5 -0.8
C -0.4 0.6 -1.5
O -1.1 1.7 -1.0
H -1.1 -0.9 2.8
H -1.8 -2.3 1.9
H -0.1 -2.3 2.3
H -1.3 1.5 -0.1
H -2.2 -1.8 -0.4
H 0.4 0.9 1.3
H 1.4 -0.5 1.2
H 1.3 -0.5 -1.2
H 2.8 1.3 -0.3
H 2.1 1.7 -1.9
H 1.5 2.4 -0.4
H -0.2 0.9 -2.5

Bond lengths, start to saddle to product (Å; atoms in order): C2–H13 1.09, 1.35, 2.69; O4–C8 4.24, 1.84, 1.42; O9–H13 2.51, 1.31, 0.96